Computed reactions, easiest found (gas phase, no zero-point energy; reactants and products apart; closed-shell steps only; from a machine-learned potential)

From CC/C(O)=C(/C)C(O)CBr

| product | barrier (kJ/mol) | reaction energy (kJ/mol) |
|---|---|---|
| CCC(=O)[C@@H](C)[C@@H](O)CBr | 264 ± 3 | -56 ± 3 |
| CC/C(O)=C(C)\C=C\Br.O | 302 ± 3 | 49 ± 3 |
| C/C=C(O)\C(C)=C/CBr.O | 318 ± 3 | 53 ± 3 |
| CBr.CC/C(O)=C(/C)C=O | 326 ± 3 | 44 ± 3 |
| CC[C@@H](O)[C@]1(C)O[C@@H]1CBr | 329 ± 3 | 49 ± 3 |
| CC=C=C(C)C(O)CBr.O | 361 ± 3 | 113 ± 3 |
| CC.CC(=C=O)C(O)CBr | 382 ± 3 | 79 ± 3 |

* * *

From C[C@@H](O)[C@@H]1CC=CS1

| product | barrier (kJ/mol) | reaction energy (kJ/mol) |
|---|---|---|
| C[C@H]1O[C@H]2CC[C@@H]1S2 | 252 ± 2 | -11 ± 2 |
| C[C@H]1O[C@@H]2CS[C@H]1C2 | 278 ± 3 | -17 ± 2 |
| C=CC1CC=CS1.O | 298 ± 2 | 70 ± 2 |
| CC(O)C/C=C\C=S | 307 ± 2 | 72 ± 2 |
| C/C=C1/CC=CS1.O | 308 ± 2 | 50 ± 2 |
| CC(O)/C=C/CC=S | 323 ± 2 | 90 ± 2 |
| C.O=CC1CC=CS1 | 382 ± 2 | 55 ± 2 |
| C1=CSCC1.CC=O | 385 ± 2 | 70 ± 2 |

* * *

From C/C(CN)=N\C(C)=N\O

| product | barrier (kJ/mol) | reaction energy (kJ/mol) |
|---|---|---|
| C=C(CN)/N=C(/C)NO | 145 ± 3 | 44 ± 3 |
| CC(=C/N)/N=C(/C)NO | 205 ± 3 | 26 ± 3 |
| C/C(=N\O)NC1(C)CN1 | 257 ± 9 | 52 ± 3 |
| C.C/C(CN)=N\C#[N+][O-] | 319 ± 3 | 155 ± 3 |

* * *

From CC(=O)O[C@@H]1OC[C@@H]1S

| product | barrier (kJ/mol) | reaction energy (kJ/mol) |
|---|---|---|
| C[C@]1(O)O[C@@H]2OC[C@@H]2S1 | 165 ± 3 | 9 ± 3 |
| C=O.CC(=O)O/C=C\S | 313 ± 3 | 61 ± 3 |
| CC(=O)OC1[OH+]C[C-]1S | 366 ± 3 | 334 ± 3 |

* * *

From CC(=S)[Si@@]1(C)O[C@]1(C)Cl

| product | barrier (kJ/mol) | reaction energy (kJ/mol) |
|---|---|---|
| CC(=O)[Si](C)(Cl)C(C)=S | 96 ± 3 | -130 ± 3 |
| C=C1O[Si]1(C)C(C)=S.Cl | 169 ± 3 | 96 ± 3 |
| C=C(S)[Si@@]1(C)O[C@]1(C)Cl | 247 ± 3 | 0 ± 3 |

* * *

From C=C/N=C(\C=O)CC

| product | barrier (kJ/mol) | reaction energy (kJ/mol) |
|---|---|---|
| CCC1=COCC=N1 | 107 ± 2 | -22 ± 2 |
| CCC1(C=O)CC=N1 | 120 ± 2 | 16 ± 2 |
| C/C=N\C(=C=O)CC | 140 ± 2 | 8 ± 2 |
| CC[C@@]12N=CC[C@@H]1O2 | 165 ± 3 | -12 ± 2 |
| C=C=N/C(=C\O)CC | 170 ± 2 | 30 ± 2 |
| CCC1N=CCC1=O | 176 ± 2 | -101 ± 2 |

* * *

From CC(=O)S.NC(=O)CNO

| product | barrier (kJ/mol) | reaction energy (kJ/mol) |
|---|---|---|
| CC(O)(S)N(O)CC(N)=O | 151 ± 3 | -23 ± 3 |
| CC(O)(S)OC(=N)CNO | 187 ± 3 | 39 ± 3 |

* * *

From CCNC[C@@H]1CC[C@]1(C)NC

| product | barrier (kJ/mol) | reaction energy (kJ/mol) |
|---|---|---|
| C=C(CNCC)C(C)(C)NC | 356 ± 9 | 0 ± 3 |

* * *

From O=C=NC[C@@H]1C[C@@H]2S[C@H]12

| product | barrier (kJ/mol) | reaction energy (kJ/mol) |
|---|---|---|
| O=C=NCC1C=C(S)C1 | 235 ± 9 | 3 ± 3 |

* * *

From CO/C=C\[C@@H](F)[C@@H](N)O

| product | barrier (kJ/mol) | reaction energy (kJ/mol) |
|---|---|---|
| CO/C=C\C(F)C=O.N | 166 ± 3 | 59 ± 3 |
| CO/C=C\C(F)C=N.O | 243 ± 3 | 65 ± 3 |

* * *

From CC(N)=C=CO

| product | barrier (kJ/mol) | reaction energy (kJ/mol) |
|---|---|---|
| C/C(N)=C\C=O | 154 ± 2 | -120 ± 2 |
| CC([NH3+])=C=C[O-] | 156 ± 2 | 144 ± 2 |
| C/C(N)=C/C=O | 173 ± 2 | -148 ± 2 |
| CC(=N)/C=C/O | 175 ± 2 | -86 ± 2 |
| C#CC(C)=N.O | 195 ± 2 | 46 ± 2 |
| C#CC(=C)N.O | 266 ± 2 | 61 ± 2 |

* * *

From N=C1CC(=N)C(S)C1

| product | barrier (kJ/mol) | reaction energy (kJ/mol) |
|---|---|---|
| N=CCC(=N)CC=S | 272 ± 9 | 84 ± 2 |
| N=C1C=C(N)CC1S | 286 ± 2 | -24 ± 2 |
| N=C1C=C(N)C(S)C1 | 289 ± 2 | -33 ± 2 |
| CC(S)C(=N)CC#N | 398 ± 2 | -4 ± 2 |